Loss of water, calculated (electronic energies, gas phase; products apart; closed-shell steps only)

reaction energy in kcal/mol
- O[C@H](S)[C@H](O)Cc1ccc(F)cc1 → O.OC(C=S)Cc1ccc(F)cc1: 13.8 ± 0.9
- C#CCCC(O)C(O)O → C#CCCC(O)C=O.O: 12.6 ± 0.4
- OCCC(O)CO → O.O/C=C/CCO: 11.9 ± 0.3
- C=C[C@H](O)[C@@H](O)CCF → C=CC(O)/C=C/CF.O: 17.5 ± 0.6
- CC#C[C@H](O)[C@H](C)O → C=C=C=CC(C)O.O: 24.2 ± 0.3
- CC[C@H](O)[C@@H](O)C(F)(F)F → CC/C=C(/O)C(F)(F)F.O: 17.2 ± 0.7
- OCC(O)CBr → O.O/C=C/CBr: 12.3 ± 0.4
- OCCCC(O)CO → CC(O)CCC=O.O: 0.9 ± 0.3